Computed reactions and their energies (gas phase, no zero-point energy; products apart; ±0.6 kcal/mol)

CN=C=C(Br)C1CO1
→ C/N=C1\OCC=C1Br: energy change -44.8 kcal/mol  ([1,3] shift of a group)
→ C/N=C/C(Br)=C\C=O: energy change -33.3 kcal/mol
→ CN=C=C(Br)CC=O: energy change -21.9 kcal/mol
→ C/N=C1\COC=C1Br: energy change -36.0 kcal/mol  ([1,3] shift of a group)
→ Br.C=NC#CC1CO1: energy change 27.1 kcal/mol  (loss of hydrogen bromide)
→ CN=C=C(Br)C(C)=O: energy change -33.4 kcal/mol
→ CN=C=C=COCBr: energy change -0.3 kcal/mol